Lowest calculated barriers found (electronic energies, gas phase; products apart; from a machine-learned potential, ±0.7 kcal/mol)

From CC(N)N(OCCl)C(C)(N)N

| product | barrier (kcal/mol) | reaction energy (kcal/mol) | kind |
|---|---|---|---|
| CC(=N)N(OCCl)C(C)N.N | 48.4 | 6.5 | loss of ammonia |
| C=C(N)N(OCCl)C(C)N.N | 73.2 | 12.4 | loss of ammonia |
| C=CN(OCCl)C(C)(N)N.N | 75.8 | 15.2 | loss of ammonia |

From C[C@]1(Br)[C@H]2C=C[C@]1(S)CC2

| product | barrier (kcal/mol) | reaction energy (kcal/mol) | kind |
|---|---|---|---|
| C=C.CC1(Br)C=CC=C1S | 50.4 | 29.0 | retro-[4+2] cycloaddition |
| Br.C=C1[C@H]2C=C[C@]1(S)CC2 | 56.0 | 26.1 | loss of hydrogen bromide |
| C[C@H](Br)[C@H]1C=CC(=S)CC1 | 69.7 | -4.6 |  |
| CC[C@@H]1C=CC(=S)[C@@]1(C)Br | 71.8 | -1.7 |  |
| C=C[C@H]1CCC(=S)[C@@]1(C)Br | 75.9 | 2.9 |  |